Calculated barriers (gas phase, electronic energies; relative to separate molecules; closed-shell steps only)

C[C@@H]1CS[C@H]1CO/[C:1]([SiH3])=C/[NH2:2] → C[C@@H]1CS[C@H]1CO[C@H:1]([SiH3])C=[NH:2] ([1,3] hydrogen shift): broken N2-H3; formed C1-H3; Ea = 254 ± 3 kJ/mol


CC(C)(F)[P:1]12=[CH:2][CH:3]1O2.OC1(P)C=C1[SH:4] → CC(C)(F)[P:1]1O[C@@H:3]([S:4]C2=C[C@]2(O)P)[CH2:2]1 (two become one): broken P1-C3, S4-H5; formed C2-H5, C3-S4; Ea = 123 ± 4 kJ/mol


O=c1c[n+]([O-:1])[nH:2]s1 → [O-]c1c[n+]([OH:1])[n:2]s1 ([1,3] hydrogen shift): broken N2-H3; formed O1-H3; Ea = 144 ± 2 kJ/mol

O=c1c[n+:1]([O-])[nH:2]s1 → O=C(/C=[N:1]/[O-])[S+]=[NH:2] (ring opening): broken N1-N2; Ea = 170 ± 9 kJ/mol

O=[c:1]1c[n+:2]([O-])[nH:3][s:4]1 → O=[C:1](C=[N+:2]=O)[NH:3][S-:4] (rearrangement): broken C1-S4, N2-N3; formed C1-N3; Ea = 260 ± 2 kJ/mol

O=c1s[nH][n+]([O-:2])[cH:1]1 → [O-]C1=[C:1]=[N+]([OH:2])NS1 ([1,3] hydrogen shift): broken C1-H3; formed O2-H3; Ea = 266 ± 2 kJ/mol

O=c1s[nH][n+]([O-:2])[cH:1]1 → O=C1SNN2[CH:1]1[O:2]2 (ring closure (ring of 3)): formed C1-O2; Ea = 280 ± 9 kJ/mol


C[N:1]1C(=[O:2])[CH:3]1[PH2:4] → C/[N:1]=C(\[OH:2])[CH:3]=[PH:4] (rearrangement): broken N1-C3, P4-H5; formed O2-H5; Ea = 117 ± 2 kJ/mol

C[N:1]1C(=O)[CH:2]1[PH2:3] → C[NH:1]C(=O)[CH:2]=[PH:3] (rearrangement): broken N1-C2, P3-H4; formed N1-H4; Ea = 132 ± 9 kJ/mol

C[N:1]1[C:2](=O)[CH:3]1P → C/[N:1]=[CH:3]/P.[O+]#[C-:2] (retro-[2+1] cycloaddition): broken N1-C2, C2-C3; Ea = 137 ± 2 kJ/mol

O=C1[N:2]([CH3:1])[CH:3]1P → O=C([N:2]=[CH2:1])[CH2:3]P (rearrangement): broken C1-H4, N2-C3; formed C3-H4; Ea = 182 ± 2 kJ/mol

C[N:1]1[C:2](=O)[CH:3]1P → C/[N:1]=[C:3](\P)[CH:2]=O (rearrangement): broken N1-C2, C3-H4; formed C2-H4; Ea = 254 ± 2 kJ/mol


C[C@@]12C[C@]1(C)[S:1][C@@H:2]([NH2:3])CN2 → C[C@@]1(NC[CH:2]=[NH:3])C[C@]1(C)[SH:1] (rearrangement): broken S1-C2, N3-H4; formed S1-H4; Ea = 187 ± 3 kJ/mol

C[C@@:1]12C[C@:2]1(C)[S:3][C@@H:4]([NH2:5])CN2 → C[CH:1](C[C:2](C)=[S:3])NC[CH:4]=[NH:5] (rearrangement): broken C1-C2, S3-C4, N5-H6; formed C1-H6; Ea = 241 ± 3 kJ/mol

C[C@@]12C[C@]1(C)[S:1][C@@H:2](N)[CH2:3]N2 → C[C@@]1(N/[CH:3]=[CH:2]/N)C[C@]1(C)[SH:1] (rearrangement): broken S1-C2, C3-H4; formed S1-H4; Ea = 249 ± 3 kJ/mol


N/C(SCl)=[N:1]/[C:2](=O)[SH:3] → NC(SCl)=[NH:1].O=[C:2]=[S:3] (fragmentation): broken N1-C2, S3-H4; formed N1-H4; Ea = 130 ± 2 kJ/mol

O=C(S)/N=C(/[NH2:1])[S:2]Cl → [O-]/C(S)=N\C(=[NH:1])[SH+:2]Cl ([1,3] hydrogen shift): broken N1-H3; formed S2-H3; Ea = 209 ± 2 kJ/mol


S=C=NC(/C=C1\[NH:2][S:3]1)=[S:1] → S=C=Nc1cc(=[S:3])[nH:2][s:1]1 ([1,5] shift of a group): broken N2-S3; formed S1-N2; Ea = 17 ± 3 kJ/mol

S=C=NC(/C=[C:2]1\NS1)=[S:1] → S=C=NC1=C[C:2]2(NS2)[S:1]1 (ring closure (ring of 4)): formed S1-C2; Ea = 137 ± 3 kJ/mol

S=C=NC(=S)/C=[C:1]1\N[S:2]1 → S=C=NC(=S)C=[C:1]=[NH+][S-:2] (ring opening): broken C1-S2; Ea = 138 ± 3 kJ/mol

S=[C:1]=[N:2]C(/C=C1/S[NH:4]1)=[S:3] → S=[C:1]1[NH:2]/C(=C\C2=[N:4]S2)[S:3]1 (rearrangement): broken N4-H5; formed C1-S3, N2-H5; Ea = 144 ± 3 kJ/mol

S=C=NC(=S)/C=C1\[NH:1][S:2]1 → S=C=N/C([S-])=C\C1=[N:1][SH+:2]1 ([1,2] hydrogen shift): broken N1-H3; formed S2-H3; Ea = 205 ± 3 kJ/mol

S=C=NC(=S)/C=[C:1]1/S[NH:2]1 → S=C=N/C([S-])=C\[CH:1]1[S+]=[N:2]1 ([1,2] hydrogen shift): broken N2-H3; formed C1-H3; Ea = 279 ± 3 kJ/mol


CC[C:1]1=NC(N=S)=C[CH:2]1O → CC[CH:1]1N=C(N=S)C=[C:2]1O ([1,5] hydrogen shift): broken C2-H3; formed C1-H3; Ea = 118 ± 9 kJ/mol

CCC1=NC(N=S)=[CH:1][CH:2]1O → CCC1=[C:2](O)[CH2:1]C(N=S)=N1 ([1,5] hydrogen shift): broken C2-H3; formed C1-H3; Ea = 118 ± 9 kJ/mol

CC[C:1]1=NC(N=S)=C[CH:2]1[OH:3] → CC[C:1]1([OH:3])N=C(N=S)C=[CH:2]1 ([1,5] shift of a group): broken C2-O3; formed C1-O3; Ea = 174 ± 9 kJ/mol

CCC1=NC(N=[S:1])=[CH:2]C1[OH:3] → CCC1=N/C(=N/[SH:1])[C@@H:2]2[C@H]1[O:3]2 (rearrangement): broken O3-H4; formed S1-H4, C2-O3; Ea = 225 ± 9 kJ/mol